Calculated reactions, lowest barriers found (gas phase, no zero-point energy; products apart; closed-shell steps only; from a machine-learned potential)

{"reactant": "CS(=O)(=O)CC(O)c1ccc(F)cc1", "reactions_kcal_mol": [{"product": "C=S(C)(=O)O.O=Cc1ccc(F)cc1", "barrier": 51.3, "reaction_energy": 58.7, "error": 1.0}]}

{"reactant": "CC(O)P(C)C", "reactions_kcal_mol": [{"product": "C=CP(C)C.O", "barrier": 66.3, "reaction_energy": 12.7, "error": 0.4, "type": "loss of water"}, {"product": "CC(=O)P(C)C.[H][H]", "barrier": 88.3, "reaction_energy": 20.8, "error": 0.5, "type": "loss of hydrogen"}]}